Computed activation energies (gas phase, no zero-point energy; closed-shell steps only)

From CC(C)O/C=C/S
→ C=CC.O=CCS: barrier 47.7 ± 0.5 kcal/mol
→ CC(C)OCC=S: barrier 59.2 ± 0.5 kcal/mol
→ C=CC.O/C=C/S: barrier 67.3 ± 0.5 kcal/mol
→ CC(C)C(S)C=O: barrier 68.3 ± 2.1 kcal/mol
→ C[C@H]1C[C@@H](CS)O1: barrier 95.8 ± 0.5 kcal/mol

* * *

From CC[C@H](C=S)C[C@@](C)(O)F
→ CC[C@H]1C[C@](C)(F)O[C@H]1S: barrier 27.6 ± 0.7 kcal/mol
→ CCC(C=S)CC(C)=O.F: barrier 40.4 ± 0.7 kcal/mol
→ CCC(C=S)/C=C(\C)O.F: barrier 56.0 ± 0.7 kcal/mol
→ C=C(O)CC(C=S)CC.F: barrier 56.2 ± 0.7 kcal/mol
→ CC/C(=C/S)CC(C)(O)F: barrier 63.2 ± 0.7 kcal/mol
→ CC[C@H]1C[C@@](O)(F)C[C@H]1S: barrier 63.8 ± 0.7 kcal/mol
→ CC[C@@H]1CSO[C@@](C)(F)C1: barrier 66.5 ± 0.7 kcal/mol
→ C=C(F)CC(C=S)CC.O: barrier 77.6 ± 0.7 kcal/mol

* * *

From C=CC(=C)/C(S)=C/C
→ CC1=CCC(C)C1=S: barrier 39.5 ± 0.6 kcal/mol
→ C=C/C(C)=C(\S)C=C: barrier 69.8 ± 0.6 kcal/mol

* * *

From CCC(C=N)P(C)N
→ CC/C=C\N.CP=N: barrier 33.7 ± 0.6 kcal/mol
→ C=PN.CC/C=C/N: barrier 40.9 ± 0.6 kcal/mol
→ CC/C=C\NP(C)N: barrier 58.7 ± 0.6 kcal/mol
→ C=C.CP(N)/C=C/N: barrier 59.0 ± 0.6 kcal/mol
→ CCCC=N.CP=N: barrier 85.9 ± 0.6 kcal/mol
→ CP(N)[C@H]1CC[C@@H]1N: barrier 97.9 ± 0.6 kcal/mol

* * *

From C=C1CC(=O)C=C=C1C
→ C=C1C=CC(=O)CC1=C: barrier 43.4 ± 0.4 kcal/mol
→ CC1=C2CC2=CC(=O)C1: barrier 60.5 ± 2.0 kcal/mol
→ CC1=C=CC(=O)C=C1C: barrier 81.5 ± 2.0 kcal/mol
→ CC1=C(C)CC(=O)C#C1: barrier 86.9 ± 0.4 kcal/mol

* * *

From CSC1=C(C)COC1
→ C=C(C)/C(C[O-])=[S+]/C: barrier 61.1 ± 0.6 kcal/mol
→ C.C=C1COCC1=S: barrier 69.1 ± 0.6 kcal/mol
→ C=C(SC)C(C)C=O: barrier 76.3 ± 0.6 kcal/mol
→ C=[S+][C-]1COCC1C: barrier 84.3 ± 2.1 kcal/mol